Calculated relative energies of isomers, kcal/mol (electronic energies, gas phase; best shapes found; machine-learned potential, ±0.5 kcal/mol)

| isomer | energy |
|---|---|
| C#CC(C)/N=C\F | 0 |
| C#C[C@@H]1C[C@@H](F)N1 | 7 |
| C=C1[C@@H]2C[C@@H](F)N12 | 16 |
| FC1CC2[C-]=C[NH+]12 | 65 |